Isomers, calculated energies in kcal/mol (gas phase, electronic energies; best shapes found; ±0.7 kcal/mol)

| isomer | energy |
|---|---|
| C[C@H]1CNC(=O)O[C@H]1N | 0 |
| C/C(=C\N)CNC(=O)O | 5 |
| CC1(CN)CN=C(O)O1 | 16 |
| C=C(C)C(N)OC(=N)O | 27 |
| C=C1CN[C@H](O)O[C@H]1N | 36 |

| isomer | energy |
|---|---|
| CC1(CF)C=NCCC1=O | 0 |
| CC1(CF)C=NCC=C1O | 9 |
| C[C@]1(CF)[C@H]2N=CC[C@]21O | 22 |
| C=C/N=C\C(C)(C=O)CF | 28 |
| C=N[C@H]1OC(=C)[C@@]1(C)CF | 35 |

| isomer | energy |
|---|---|
| Cc1cc2c(o1)ON=CO2 | 0 |
| CC#CC1OC=NOC1=O | 8 |
| CC1=C=CC(=O)ON1C=O | 22 |
| CC#CC(=C=O)O/C=N\O | 42 |

| isomer | energy |
|---|---|
| CC(=N)C(N)OC=O | 0 |
| C=C(N)C(N)OC=O | 5 |
| C/C(=N/C=O)C(N)O | 7 |
| C=C1N[C@H](O)O[C@H]1N | 8 |